[1,3] hydrogen shift, calculated reaction energy and barrier (gas phase, no zero-point energy; closed-shell steps only)

(reaction energy, barrier; kcal/mol)
- CCCC(=O)S → CCCC(O)=S: +2 ± 1, 31 ± 1
- C=C1[C@H](O)C2=CNC(=O)[C@@]12F → C=C1[C@H](O)C2=CN=C(O)[C@@]12F: +15 ± 1, 56 ± 1
- CS[C@H](CS)N[C@H](C)O → [CH2-][C@H](O)[NH2+][C@@H](CS)SC: +65 ± 1, 70 ± 1
- OC1=CN=C=C1 → O=C1C=C=NC1: -15 ± 2, 61 ± 2
- COC(=O)CC(=O)S → COC(=O)/C=C(/O)S: +10 ± 1, 60 ± 1
- CO[C@H]1C[C@@H](Cl)N=C1C(C)=S → C/[O+]=C1\C[C@@H](Cl)N=C1[C@H](C)[S-]: +41 ± 2, 79 ± 1
- O=C(S)C[N+](=O)[O-] → O=C(S)/C=[N+](/[O-])O: +4 ± 1, 57 ± 1
- CC(C)CC(=O)S → CC(C)CC(O)=S: +2 ± 1, 31 ± 1
- O=C(S)Cc1cccs1 → O/C(S)=C/c1cccs1: +15 ± 1, 65 ± 1
- CCC(C)C(N)=O → CCC(C)C(=N)O: +11 ± 1, 46 ± 1
- CC#CCC(=O)S → CC#CCC(O)=S: +3 ± 1, 32 ± 1
- CCC(C)C(C)=O → C=C(O)C(C)CC: +11 ± 1, 68 ± 1
- CC#CN1C(S)=CCC1F → CC#CN1C(=S)CCC1F: -17 ± 1, 50 ± 1
- N#CCCC(=O)S → N#CC/C=C(/O)S: +19 ± 1, 71 ± 1
- N#CCC(=O)S → N#C/C=C(/O)S: +11 ± 1, 62 ± 1
- N=C(CCO)CCO → N/C(=C\CO)CCO: +5 ± 1, 70 ± 1
- C/C=C(\CN)CC(N)=S → C/C=C(\CN)CC(=N)S: +12 ± 1, 42 ± 1
- NC1=NC=COC1 → N=C1COC=CN1: +2 ± 1, 48 ± 1
- CS(=O)CC(=O)S → CS(=O)CC(O)=S: +1 ± 1, 28 ± 1
- CC=C=C(C)/N=C/O → CC=C=C(C)NC=O: -10 ± 1, 35 ± 1
- CN(C(O)=C=N)C(C)(C)O → C[NH+](C([O-])=C=N)C(C)(C)O: +13 ± 1, 35 ± 1
- CC(C)CC(=O)S → CC(C)/C=C(/O)S: +19 ± 1, 71 ± 1
- CN(CO)[C@H]1C[C@H]1F → C[NH+](CO)C1[CH-]C1F: +49 ± 1, 62 ± 1
- C=CCC(=O)S → C=CCC(O)=S: +2 ± 1, 31 ± 1
- COC(=O)CC(=O)S → CO/C(O)=C/C(=O)S: +7 ± 1, 63 ± 1